Loss of methanol, calculated barrier (gas phase, electronic energies; closed-shell steps only; ±0.7 kcal/mol)

barrier in kcal/mol
CO[C@H]1C[C@H]2N[C@H]2[C@]1(F)Br>>CO.F[C@@]1(Br)C=C[C@H]2N[C@H]21  71.4
COC(=N)N=C=N>>CO.N#CN=C=N  45.9
C/N=N\C(CC=N)(OC)PC>>C/N=N\C(CC=N)=P/C.CO  60.3
CCC(O)(OC)C(C)(C)Cl>>CCC(=O)C(C)(C)Cl.CO  44.6
CO[C@]1(C)C[SiH2][C@H](N)O1>>CC1=C[SiH2]C(N)O1.CO  56.9
COC(C)(C)C(C)F>>CC(C)=C(C)F.CO  73.5